Calculated reactions (gas phase, electronic energies; closed-shell steps only; ±0.6 kcal/mol)

reactant: C=CC[C@](C)(N=C)[C@@H](C)F
product: C=CCC/N=C(\C)C(C)F
barrier: 33.4 kcal/mol

reactant: C=CC[C@](C)(N=C)[C@@H](C)F
product: C[C@@H](F)[C@]1(C)C=CCCN1
barrier: 56.1 kcal/mol

reactant: C=CC[C@](C)(N=C)[C@@H](C)F
product: C=NC1(C(C)F)CCCC1
barrier: 108.9 kcal/mol

---

reactant: CC#C[C@H](C)C[C@@H](C)NC
product: C=C(C)NC.CC=C=CC
barrier: 55.4 kcal/mol

---

reactant: OCCC1CCNC1
product: C=CC1CCNC1.O
barrier: 71.6 kcal/mol

reactant: OCCC1CCNC1
product: C1CCNCOCC1
barrier: 88.5 kcal/mol

reactant: OCCC1CCNC1
product: C=O.CC1CCNC1
barrier: 92.6 kcal/mol

reactant: OCCC1CCNC1
product: C=NCCCCCO
barrier: 104.3 kcal/mol

reactant: OCCC1CCNC1
product: C=NCC(C)CCO
barrier: 104.9 kcal/mol